[1,3] shift of a group: 15 computed examples (electronic energies, gas phase; closed-shell steps only; from a machine-learned potential)

(barrier, reaction energy; kcal/mol)
C=C=C1C(F)C=CN1C>>C=C(F)c1cccn1C  36.8 ± 0.6  -36.9 ± 0.6
O=C=NC1(F)CC1>>O=C(F)N=C1CC1  54.6 ± 0.5  13.2 ± 0.5
O=C(O)NC1CO1>>N=C(O)OC1CO1  76.8 ± 0.5  23.3 ± 0.5
CC(C)(C)N(CF)C(=O)O>>CC(C)(C)/N=C(\O)OCF  79.2 ± 0.7  23.0 ± 0.7
CS(=O)(=O)NC(=O)O>>CS(=N)(=O)OC(=O)O  56.7 ± 0.6  29.2 ± 0.6
CN(O)C(=O)O>>CO/C(O)=N/O  79.4 ± 0.4  17.8 ± 0.4
C=C1C(C)COC1(F)F>>CC1COC(F)=C1CF  63.1 ± 0.6  13.9 ± 0.6
O=C(O)N(O)CF>>O/N=C(\O)OCF  79.5 ± 0.6  17.8 ± 0.5
O=c1[nH]scc1Cl>>O=C=C(Cl)C1NS1  88.6 ± 0.5  48.8 ± 0.5
CS(=O)N(C(=O)O)C(=O)O>>CS(=O)/N=C(\O)OC(=O)O  45.0 ± 0.7  10.7 ± 0.7
O=C=NC1(F)CC1>>O=C1CCC(F)=N1  51.2 ± 0.5  -23.1 ± 0.5
CN(Br)C(=O)O>>CO/C(O)=N/Br  71.7 ± 0.5  14.8 ± 0.4
CS(=O)(=O)N(Br)C(=O)O>>CS(=O)(=NBr)OC(=O)O  48.7 ± 0.6  24.4 ± 0.6
C=C[C@]12C=C(CC1)[C@@H](F)C2>>C=CC1=C[C@]2(CC1)C[C@@H]2F  22.8 ± 2.1  -61.8 ± 2.1
C[Si](C)(C)N(C(=O)O)C(F)(F)F>>C[Si](C)(C)/N=C(\O)OC(F)(F)F  82.0 ± 0.9  19.2 ± 0.8